Calculated reaction path (electronic energies, gas phase; ±0.6 kcal/mol)

C=CC(C)S/C=C/C(C)=O → C/C=C/CC(C=S)C(C)=O ([3,3] sigmatropic shift)

Reactant (Å):
C -0.870 -1.074 2.529
C -1.714 -0.766 1.545
C -1.669 -1.387 0.189
S -1.218 -0.143 -1.075
C 0.364 0.301 -0.541
C 1.159 1.189 -1.156
C -3.018 -1.958 -0.229
C 2.494 1.485 -0.593
C 3.308 2.518 -1.329
O 2.916 0.932 0.405
H -0.937 -0.599 3.496
H -0.090 -1.811 2.389
H -2.483 -0.016 1.696
H -0.905 -2.165 0.162
H 0.727 -0.173 0.366
H 0.848 1.707 -2.055
H -3.328 -2.721 0.482
H -2.963 -2.402 -1.221
H -3.775 -1.174 -0.243
H 2.760 3.460 -1.371
H 4.259 2.664 -0.827
H 3.474 2.194 -2.357

Transition state (Å), 25.5 kcal/mol above it:
C -0.095 0.088 1.203
C -1.384 -0.217 0.778
C -1.688 -1.435 0.173
S -0.723 -1.086 -1.884
C 0.756 -0.642 -1.249
C 0.895 0.560 -0.560
C -3.094 -1.785 -0.223
C 2.230 0.914 0.013
C 2.573 2.379 0.059
O 2.986 0.056 0.422
H 0.079 1.023 1.720
H 0.586 -0.711 1.464
H -2.107 0.586 0.684
H -1.037 -2.272 0.399
H 1.543 -1.378 -1.131
H 0.246 1.381 -0.839
H -3.626 -2.199 0.634
H -3.105 -2.528 -1.016
H -3.627 -0.900 -0.567
H 1.789 2.932 0.580
H 3.526 2.522 0.558
H 2.621 2.772 -0.957

Product (Å), at 2.3 kcal/mol:
C 0.139 0.030 0.796
C -1.314 -0.256 0.599
C -1.855 -1.471 0.683
S -0.008 -0.788 -2.810
C 0.895 -0.651 -1.481
C 0.832 0.488 -0.515
C -3.303 -1.771 0.466
C 2.239 0.947 -0.146
C 2.472 2.431 -0.122
O 3.100 0.144 0.137
H 0.268 0.824 1.537
H 0.661 -0.851 1.171
H -1.949 0.588 0.348
H -1.209 -2.311 0.920
H 1.605 -1.429 -1.209
H 0.265 1.309 -0.955
H -3.744 -2.229 1.353
H -3.436 -2.472 -0.357
H -3.860 -0.864 0.237
H 1.713 2.920 0.489
H 3.463 2.651 0.258
H 2.366 2.822 -1.136

Bond lengths, start to saddle to product (Å; atoms in order): C3–S4 1.83, 2.30, 4.01; C1–C6 4.78, 2.08, 1.55


C=CSC(C#N)C=C → N#C/C=C\CCC=S ([3,3] sigmatropic shift)

Reactant (Å):
C -1.903 -0.446 -0.548
C -0.827 -1.219 -0.429
C 0.542 -0.860 -0.920
S 1.763 -0.803 0.448
C 1.059 0.366 1.566
C 0.667 1.602 1.259
C 0.557 0.358 -1.728
N 0.542 1.329 -2.355
H -1.863 0.514 -1.045
H -2.853 -0.768 -0.150
H -0.879 -2.172 0.082
H 0.939 -1.670 -1.537
H 0.970 -0.008 2.578
H 0.756 2.011 0.263
H 0.229 2.226 2.025

Transition state (Å), 25.5 kcal/mol above it:
C -1.369 0.154 -0.081
C -0.727 -1.027 -0.435
C 0.418 -1.028 -1.223
S 2.032 -0.442 0.425
C 0.965 0.220 1.527
C 0.064 1.202 1.149
C 0.640 0.068 -2.126
N 0.764 0.960 -2.853
H -1.352 0.985 -0.772
H -2.217 0.108 0.586
H -0.916 -1.922 0.141
H 0.896 -1.960 -1.486
H 0.810 -0.298 2.467
H 0.326 1.842 0.319
H -0.634 1.600 1.873

Product (Å), at -9.2 kcal/mol:
C -0.675 0.328 0.229
C -0.244 -0.848 -0.584
C -0.366 -0.946 -1.913
S 2.454 -0.675 2.076
C 1.013 0.053 2.063
C 0.502 0.963 0.995
C -0.952 0.094 -2.702
N -1.427 0.936 -3.341
H -1.128 1.081 -0.414
H -1.437 0.009 0.945
H 0.215 -1.678 -0.059
H -0.025 -1.821 -2.447
H 0.318 -0.131 2.883
H 1.308 1.216 0.308
H 0.143 1.880 1.467

Bond lengths, start to saddle to product (Å; atoms in order): C3–S4 1.83, 2.38, 4.89; C1–C6 3.75, 2.16, 1.54


C=NC(C)(Cl)C(C)=N → CC(=N)/C(C)=N/CCl ([1,3] shift of a group)

Reactant (Å):
C -0.824 -2.509 -0.665
N -1.062 -1.361 -0.193
C -0.202 -0.250 -0.406
C -1.042 0.904 -0.922
Cl 1.132 -0.524 -1.657
C 0.572 0.072 0.873
C 1.162 1.450 0.977
N 0.676 -0.844 1.746
H -1.528 -3.302 -0.446
H 0.047 -2.732 -1.278
H -1.548 0.594 -1.832
H -1.792 1.154 -0.171
H -0.430 1.775 -1.138
H 0.377 2.195 1.100
H 1.722 1.702 0.077
H 1.829 1.504 1.834
H 1.231 -0.513 2.534

Transition state (Å), 33.5 kcal/mol above it:
C -0.576 -2.395 -1.070
N -0.535 -1.397 -0.317
C -0.344 -0.196 0.009
C -0.900 0.907 -0.827
Cl 0.210 -0.910 -3.352
C 0.420 0.075 1.272
C 1.087 1.414 1.372
N 0.436 -0.858 2.137
H -1.382 -3.109 -0.959
H 0.190 -2.451 -1.858
H -1.348 0.503 -1.729
H -1.607 1.490 -0.235
H -0.081 1.557 -1.133
H 0.350 2.217 1.335
H 1.771 1.562 0.536
H 1.642 1.486 2.303
H 0.988 -0.582 2.948

Product (Å), at -4.2 kcal/mol:
C 0.128 -0.580 -2.254
N 0.575 -0.217 -0.940
C -0.288 -0.125 0.001
C -1.770 -0.364 -0.116
Cl 0.801 0.572 -3.440
C 0.262 0.266 1.336
C 1.743 0.490 1.429
N -0.565 0.382 2.304
H -0.949 -0.569 -2.404
H 0.533 -1.556 -2.510
H -1.971 -1.369 -0.483
H -2.236 -0.239 0.854
H -2.212 0.344 -0.816
H 2.059 1.242 0.709
H 2.276 -0.424 1.175
H 2.012 0.803 2.435
H -0.076 0.658 3.153

Changing bonds at start, saddle and product (Å; atoms numbered as listed): C3–Cl5 1.85, 3.48, 3.68; C1–Cl5 2.96, 2.83, 1.79